Computed reactant, transition state and product (electronic energies, gas phase; machine-learned potential, ±2 kJ/mol)

CCNCC(C)=S → C=C(C)S.CC=N

Reactant (Å):
C -0.9 -1.5 1.9
C -0.5 -1.2 0.5
N -1.1 0.1 0.0
C -0.6 0.5 -1.3
C 0.9 0.8 -1.4
C 1.5 1.6 -0.4
S 1.7 0.1 -2.7
H -0.6 -0.7 2.6
H -2.0 -1.6 1.9
H -0.5 -2.5 2.2
H 0.6 -1.2 0.4
H -0.8 -1.9 -0.2
H -0.9 0.8 0.7
H -1.1 1.5 -1.5
H -0.9 -0.2 -2.0
H 0.9 2.5 -0.2
H 2.5 1.9 -0.6
H 1.5 1.1 0.6

Transition state (Å), 187 kJ/mol above it:
C -0.3 -1.7 1.7
C -0.8 -1.4 0.3
N -1.4 -0.2 0.1
C -0.7 0.8 -1.4
C 0.6 0.9 -1.1
C 1.2 2.0 -0.3
S 1.5 -0.6 -1.3
H 0.3 -0.9 2.1
H -1.1 -1.9 2.4
H 0.3 -2.6 1.6
H 0.4 -1.3 -0.4
H -1.2 -2.2 -0.3
H -1.1 0.5 0.9
H -1.3 1.7 -1.3
H -1.0 0.1 -2.2
H 0.4 2.7 0.0
H 1.9 2.6 -0.9
H 1.8 1.7 0.6

Product (Å), at 44 kJ/mol:
C -0.5 -2.4 1.9
C -1.4 -2.3 0.7
N -1.7 -1.2 0.1
C -0.6 1.7 -1.3
C 0.7 1.5 -1.0
C 1.6 2.6 -0.6
S 1.5 -0.1 -1.0
H -0.1 -1.5 2.2
H -1.0 -2.9 2.7
H 0.3 -3.1 1.6
H 0.4 -0.8 -1.4
H -1.8 -3.2 0.3
H -1.2 -0.4 0.5
H -1.0 2.7 -1.3
H -1.2 0.9 -1.6
H 1.1 3.6 -0.6
H 2.5 2.7 -1.3
H 2.0 2.4 0.4

Changing bonds at start, saddle and product (Å; atoms numbered as listed): C2–H11 1.10, 1.47, 3.13; N3–C4 1.45, 1.93, 3.40; S7–H11 3.55, 1.51, 1.34